Loss of formaldehyde, calculated (electronic energies, gas phase; products apart; closed-shell steps only)

barrier, reaction energy in kJ/mol
COC(C)CC=O>>C=C(C)OC.C=O  272 ± 1  103 ± 1
O=CC[C@@H]([SiH3])C[C@@H]1CO1>>C=C([SiH3])CC1CO1.C=O  299 ± 3  127 ± 3
CC(CC=O)[Si](C)(C)C>>C=C(C)[Si](C)(C)C.C=O  301 ± 3  119 ± 3
O=CCCCC(F)(F)F>>C=CCC(F)(F)F.C=O  324 ± 3  134 ± 3
CC(=O)CC(CC=O)CCO>>C=O.CC(=O)CC(C)CC=O  392 ± 2  85 ± 2
COc1ccc(C(C)CC=O)cc1>>C=O.CC(CC=O)c1ccccc1  459 ± 2  54 ± 2